Lowest calculated barriers found (gas phase, electronic energies; reactants and products apart; closed-shell steps only; from a machine-learned potential)

reaction, barrier, reaction energy (kcal/mol)
C=C=C/C=N\COCCl>>C=C/C=C\N=C\OCCl  26.0 ± 0.7  -22.3 ± 0.6
C=C=C/C=N\COCCl>>C=C=CC(Cl)N=C.C=O  46.2 ± 0.6  18.5 ± 0.6
C=CC(CC)(CC)N=C=O>>CCC(=CCOC#N)CC  42.2 ± 0.7  25.7 ± 0.7
C=CC(CC)(CC)N=C=O>>C/C=C(/CC)N=C=O.C=C  59.4 ± 0.7  21.8 ± 0.7
C=CC(CC)(CC)N=C=O>>C/C=C(\CC)N=C=O.C=C  61.3 ± 0.7  23.5 ± 0.7
C=CC(CC)(CC)N=C=O>>CCC1=NC(=O)CC1CC  63.9 ± 0.7  -11.5 ± 0.7
C=CC(CC)(CC)N=C=O>>C=C.C=C/C(CC)=N/C=O  70.1 ± 0.7  39.7 ± 0.7
C=CC(CC)(CC)N=C=O>>CCC1(CC)C=CC(=O)N1  76.1 ± 0.7  -15.3 ± 0.7
C=CC(CC)(CC)N=C=O>>CCC1(CC)C2CN1C2=O  81.9 ± 0.7  54.8 ± 0.7
C=CC(CC)(CC)N=C=O>>C=CC1(CC)CCC(=O)N1  89.9 ± 0.7  -12.2 ± 0.7
C=C(S)CCNCO>>C=C(S)CCN.C=O  41.9 ± 0.6  17.4 ± 0.6
C=C(S)CCNCO>>C=NCCC(=C)S.O  55.1 ± 0.6  10.8 ± 0.6
C=C(S)CCNCO>>C[C@@]1(S)CCN[C@@H]1O  89.3 ± 0.6  -20.3 ± 0.6
CC1(C(=O)C=N)OCO1>>C=O.CC(=O)C(=O)C=N  33.1 ± 0.6  -2.4 ± 0.6
CC1(C(=O)C=N)OCO1>>C=C1OCO1.NC=C=O  68.2 ± 0.6  32.0 ± 0.6
CC1(C(=O)C=N)OCO1>>CC1(C(O)=C=N)OCO1  78.8 ± 0.6  16.7 ± 0.6
CC#C[C@@](C)(CC)S[C@H](C)Cl>>CC(=S)Cl.CC=C=C(C)CC  39.6 ± 0.8  17.9 ± 0.8
CC#C[C@@](C)(CC)S[C@H](C)Cl>>C=C.CC=C=C(C)SC(C)Cl  60.7 ± 0.8  27.2 ± 0.8
CC#C[C@@](C)(CC)S[C@H](C)Cl>>CC1CCC2(C)[C-]1[S+]2C(C)Cl  75.1 ± 0.8  25.5 ± 0.8
CC#C[C@@](C)(CC)S[C@H](C)Cl>>C/C=C1/C[C@]1(CC)S[C@H](C)Cl  91.7 ± 2.1  5.0 ± 0.8
C[C@@H](O)[SiH2][Si@H](C)N>>CC=[SiH2].C[SiH](N)O  42.6 ± 0.5  0.5 ± 0.5
C[C@@H](O)[SiH2][Si@H](C)N>>C[C@H]1O[Si@@H]1[Si@H](C)N.[H][H]  63.2 ± 0.5  21.0 ± 0.5
C[C@@H](O)[SiH2][Si@H](C)N>>CC1O[SiH2]1.C[SiH2]N  64.2 ± 0.5  17.2 ± 0.5
C[C@@H](O)[SiH2][Si@H](C)N>>C/C=[SiH]/[SiH](C)N.O  64.9 ± 0.5  24.8 ± 0.5
C[C@@H](O)[SiH2][Si@H](C)N>>C=C[SiH2][SiH](C)N.O  67.3 ± 0.5  10.7 ± 0.5
Cc1c[nH]nc1Cl.O=NCOF>>C=C1C(Cl)=NNC1N(O)COF  30.2 ± 0.9  -2.4 ± 0.8
Cc1c[nH]nc1Cl.O=NCOF>>C=C1C(Cl)=NNC1ONCOF  31.0 ± 0.9  0.8 ± 0.8
Cc1c[nH]nc1Cl.O=NCOF>>CC1(ONCOF)C=NN=C1Cl  36.9 ± 0.8  1.4 ± 0.8
CC1(CO)CO1>>C=C(CO)CO  59.0 ± 0.2  -5.3 ± 0.2
CC1(CO)CO1>>CC(C=O)CO  60.2 ± 2.0  -18.7 ± 0.2
CC1(CO)CO1>>C/C(=C\O)CO  63.4 ± 0.2  -9.9 ± 0.2
CC1(CO)CO1>>CC1(O)COC1  76.4 ± 0.2  0.7 ± 0.2
CC1(CO)CO1>>C=C(C)OCO  85.2 ± 0.2  -8.7 ± 0.2
CC1(CO)CO1>>C=O.CC1CO1  92.8 ± 0.3  24.0 ± 0.2
CC1(CO)CO1>>CC1(C=O)CO1.[H][H]  96.9 ± 0.2  26.4 ± 0.2